Calculated relative energies of isomers, eV (gas phase, no zero-point energy; best shapes found; machine-learned potential)

COC1=C(C)COCC1C < C=C(C)/C(OC)=C(/C)CO < CO[C@@H]1[C@H](C)[C@@H]2OC[C@]12C
0.00, 0.51 ± 0.02, 1.12 ± 0.02

C#CC1OCC1=O < O=C1C=C=COC1 < C#CC1=C(O)CO1 < C#CC1OC=C1O
0.00, 0.15 ± 0.01, 0.56 ± 0.01, 0.81 ± 0.01

C/N=C1\CC(C)=CC1C < C=C1C/C(=N\C)C(C)C1 < C=C1CC(C)=C(NC)C1 < C=C1C/C(=N/C)C1CC < C=C=CC(C)C(=C)NC < C=C(C)[C@H]1/C(=N\C)[C@@H]1C < C=C(C)[C@H]1/C(=N/C)[C@@H]1C < C=C1C[C@@]2(NC)[C@H](C)[C@@H]12
0.00, 0.16 ± 0.03, 0.30 ± 0.03, 1.14 ± 0.03, 1.51 ± 0.03, 1.65 ± 0.03, 1.66 ± 0.03, 1.75 ± 0.03

O=C(F)C(=O)C1CN1 < [O-]/C(F)=C1\[NH+]=CCO1 < [O-]/C(F)=C1/[NH+]=CCO1 < O=C(F)C1=NC1CO < O=C(F)[C@@]12N[C@@H]1CO2
0.00, 0.68 ± 0.03, 0.69 ± 0.03, 0.89 ± 0.02, 1.04 ± 0.02

C[C@]12C[C@@](N)(O)[C@](C)(CN1)O2 < CC(=O)CC(N)(O)/C(C)=C/N < CC1=C[C@@](N)(O)[C@](C)(CN)O1 < C=C(CN)C(N)(O)CC(C)=O < C/C(O)=C/C(N)(O)/C(C)=C/N
0.00, 0.32 ± 0.03, 0.51 ± 0.03, 0.68 ± 0.03, 0.85 ± 0.03

SC/[O+]=C1/[BH-]2CC21 < BC/C=C1/OCS1 < SC[O+]=C=C1[BH2-]C1
0.00, 0.37 ± 0.02, 1.25 ± 0.02

CC[O+]=C(C)C < CC/C(C)=[O+]\C < C[O+]1CC1(C)C
0.00, 0.20 ± 0.01, 1.28 ± 0.01

CC[C@@H]1C=C[Si@H](C)O1 < C=C=C(CC)[SiH](C)O < C=C[C@@]1(CC)O[Si@H]1C < C=[SiH]O/C(=C\C)CC
0.00, 0.71 ± 0.02, 1.58 ± 0.02, 2.00 ± 0.02

CC(=O)OC(=O)S/C(C)=C/O < C=C(CO)SC(=O)OC(C)=O < C=C(O)OC1(C)COC(=O)S1 < C=C1OC(=O)SC(C)(CO)O1 < C=C1O[C@@]2(O)OC[C@@](C)(O1)S2
0.00, 0.23 ± 0.03, 0.45 ± 0.03, 0.72 ± 0.03, 0.98 ± 0.04

C=N/N=C/C(C)(N)CC < C/N=N/[C@@H]1[C@@H](C)[C@@]1(C)N < CC[C@@]1(N)C[C@H]1/N=N/C < C=NN[C@@H]1N[C@@]1(C)CC < C=N/N=[C-]/C(C)([NH3+])CC
0.00, 0.53 ± 0.03, 0.58 ± 0.03, 0.74 ± 0.03, 2.78 ± 0.03